Isomers, calculated energies in kcal/mol (electronic energies, gas phase; best shapes found; machine-learned potential, ±0.6 kcal/mol)

isomer,energy
CNC#CN1C2C=CP1SC2,0.0
C=C1C=CP([S-])N1C=C=[NH+]C,6.1
C/N=C\[C]N1C2C=CP1SC2,10.3
CN[C][C@@]12[C@@H]3[C@H]4CSP([C@@H]31)N42,35.9

---

isomer,energy
C=C1CSC(=O)CC1F,0.0
C[C@@]12CSC(=O)[C@@H]1[C@H]2F,4.7
O=C1C[C@@H]2C[C@]2(F)CS1,7.2
C=C1CSC(O)=CC1F,13.9
C=C1COC(=S)CC1F,16.3
C=C(C=S)C(F)CC=O,24.3
C=C(CS)C(F)C=C=O,28.4
C=C1OC/C(=C\F)CS1,29.7

---

isomer,energy
O=C=C1C=[NH+]C([O-])=C1,0.0
N=CC(=C=O)C=C=O,6.5
O=C=CC1C=NC1=O,12.4
O=C=C1[C@@H]2C(=O)N[C@H]12,27.2
N=C1OC(=O)C2=CC12,34.6
O=C=C1[C@@H]2C(O)=N[C@H]12,48.5

---

isomer,energy
CC(C)(C)OC(=[NH2+])CO,0.0
CC(C)COC(=[NH2+])CO,4.4
CC(C)(C)O/C([NH3+])=C\O,27.5
CC(C)(C)[OH+]C1(N)CO1,50.8

---

isomer,energy
CSCC(=O)C(C)N,0.0
CO[C@@]1([C@H](C)N)CS1,18.6
CO/C(CS)=C(/C)N,18.8
COCC(=S)C(C)N,21.6
CO/C(=C\S)C(C)N,22.3

---

isomer,energy
C[C@@H](O)[C@@H](C)SC=O,0.0
C[C@@H](O)[C@@H](C)OC=S,8.8
C[C@H]1OCSO[C@@H]1C,20.8

---

isomer,energy
CO[SiH]1OCCN1C=O,0.0
C=CO[SiH](NC=O)OC,6.5
CO[Si@@H]1N=CO[C@H](C)O1,7.6
CO[SiH]1N=COCCO1,14.7
C=CO[SiH](/N=C\O)OC,18.3
C=CO/C=N\[SiH](O)OC,23.0
[C-]#[N+][SiH](OC)OCCO,26.1

---

isomer,energy
CBC#CC(C)=C=CN,0.0
C#CC(C)=C=C(N)BC,5.5
C=C1C(C)=C1C(=N)BC,13.7
C/[BH-]=C1\[NH2+]C=C2C(C)=C21,39.2

---

isomer,energy
O=C=C(Cl)SC(=S)NCO,0.0
O=C=C(Cl)S/C(S)=N\CO,15.7
O=C=C(Cl)SC1(S)NCO1,32.6
OCNC(=S)SOC#CCl,50.0
O=C=C(Cl)S/C([S-])=N/C[OH2+],53.1

---

isomer,energy
CC(N)C(=C=O)C(C)(C)C,0.0
CC(C)=C=C(C)OC(C)N,17.6
CC(N)OC#CC(C)(C)C,27.7